Calculated start, saddle point and product (electronic energies, gas phase; ±0.7 kcal/mol)

NCC=C=COc1ccccc1 → C#C[C@H](CN)[C@@H]1C=CC=CC1=O ([3,3] sigmatropic shift)

23
reactant, positions in Å
C 2.113 0.860 -0.351
C 1.539 0.334 0.703
C 0.975 -0.197 1.758
C 0.789 -1.674 1.953
O 1.477 1.226 -1.518
C 0.102 1.064 -1.515
C -0.700 1.973 -0.839
C -2.081 1.814 -0.875
C -2.648 0.756 -1.580
C -1.829 -0.143 -2.254
C -0.447 0.006 -2.221
N 1.349 -2.068 3.244
H 3.173 1.054 -0.410
H 0.614 0.437 2.563
H -0.281 -1.890 1.979
H 1.212 -2.202 1.093
H -0.241 2.787 -0.297
H -2.713 2.517 -0.353
H -3.721 0.638 -1.606
H -2.267 -0.963 -2.807
H 0.209 -0.681 -2.738
H 1.129 -3.035 3.442
H 2.358 -1.993 3.220

23
transition state, 39.7 kcal/mol above the reactant
C 2.750 0.838 -0.168
C 1.993 0.598 0.789
C 0.686 0.439 1.205
C 0.153 -0.964 1.357
O 1.598 1.260 -1.693
C 0.419 0.852 -1.435
C -0.328 1.428 -0.356
C -1.706 1.088 -0.201
C -2.250 0.070 -0.932
C -1.456 -0.624 -1.886
C -0.154 -0.271 -2.112
N 0.402 -1.397 2.731
H 3.691 0.953 -0.651
H 0.304 1.133 1.946
H -0.923 -0.957 1.195
H 0.605 -1.601 0.593
H 0.022 2.382 0.011
H -2.305 1.625 0.523
H -3.287 -0.205 -0.799
H -1.898 -1.435 -2.449
H 0.450 -0.773 -2.855
H -0.047 -2.285 2.905
H 1.395 -1.532 2.876

23
product, 9.2 kcal/mol relative to the reactant
C 3.084 1.241 1.082
C 1.919 0.945 0.996
C 0.516 0.533 0.945
C 0.410 -0.992 1.009
O 1.360 0.748 -2.021
C 0.259 0.484 -1.572
C -0.231 1.133 -0.284
C -1.707 1.024 -0.059
C -2.490 0.230 -0.801
C -1.933 -0.558 -1.891
C -0.637 -0.464 -2.246
N 0.891 -1.452 2.305
H 4.107 1.518 1.131
H 0.025 0.924 1.840
H -0.640 -1.271 0.913
H 0.953 -1.418 0.158
H 0.055 2.185 -0.338
H -2.125 1.599 0.758
H -3.550 0.160 -0.601
H -2.593 -1.222 -2.435
H -0.222 -1.021 -3.075
H 0.785 -2.454 2.383
H 1.880 -1.253 2.392

Bond lengths, start to saddle to product (Å; atoms in order): C1–O5 1.38, 1.96, 3.58; C3–C7 3.78, 2.11, 1.56


CN=C=CC(C)N(C)C → C=[N+](C)C(C)/C=C/[N-]C ([1,5] hydrogen shift)

23
reactant, positions in Å
C 1.481 2.256 2.212
N 0.743 1.044 2.556
C -0.047 0.541 1.770
C -0.888 -0.096 0.987
C -0.452 -1.169 0.003
C 0.948 -1.681 0.305
N -0.573 -0.771 -1.406
C -1.953 -0.530 -1.779
C 0.247 0.373 -1.763
H 1.266 2.602 1.201
H 1.224 3.033 2.926
H 2.545 2.050 2.310
H -1.930 0.185 1.042
H -1.144 -2.007 0.118
H 1.234 -2.420 -0.439
H 1.684 -0.878 0.294
H 0.973 -2.135 1.294
H -2.388 0.351 -1.282
H -2.011 -0.368 -2.854
H -2.558 -1.401 -1.532
H -0.045 1.289 -1.231
H 1.295 0.171 -1.555
H 0.146 0.552 -2.832

23
transition state, 41.8 kcal/mol above the reactant
C 0.937 2.865 1.483
N 0.510 1.580 1.994
C 0.127 0.709 1.143
C -0.600 -0.475 1.187
C -0.386 -1.490 0.126
C 0.923 -2.256 0.187
N -0.485 -0.730 -1.174
C -1.811 -0.205 -1.492
C 0.533 0.099 -1.449
H 1.117 2.847 0.399
H 0.175 3.618 1.688
H 1.849 3.177 1.992
H -1.528 -0.490 1.739
H -1.213 -2.199 0.109
H 1.072 -2.861 -0.708
H 1.770 -1.584 0.318
H 0.897 -2.910 1.056
H -1.983 0.771 -1.034
H -1.892 -0.111 -2.574
H -2.564 -0.901 -1.137
H 0.468 0.898 -0.010
H 1.540 -0.281 -1.371
H 0.341 0.917 -2.129

23
product, 36.2 kcal/mol relative to the reactant
C 0.883 2.805 1.919
N -0.001 1.664 1.984
C 0.258 0.690 1.175
C -0.506 -0.497 1.089
C -0.261 -1.465 0.022
C 1.123 -2.060 -0.112
N -0.623 -0.679 -1.258
C -1.997 -0.185 -1.320
C 0.265 -0.098 -2.035
H 1.662 2.707 1.152
H 0.304 3.707 1.713
H 1.365 2.952 2.887
H -1.449 -0.525 1.617
H -1.000 -2.265 0.053
H 1.221 -2.656 -1.022
H 1.897 -1.294 -0.100
H 1.294 -2.707 0.746
H -2.056 0.868 -1.049
H -2.357 -0.320 -2.340
H -2.608 -0.757 -0.629
H 1.118 0.779 0.490
H 1.276 -0.467 -2.059
H -0.010 0.795 -2.577

Changing bonds at start, saddle and product (Å; atoms numbered as listed): C9–H21 1.10, 1.65, 2.81; C3–H21 3.09, 1.22, 1.10


CC(N)(CN)CC(N)=O → C=C(N)O.CC(=N)CN

22
reactant, positions in Å
C 0.793 -1.258 -0.836
C 0.555 0.122 -0.240
N 1.696 0.477 0.593
C 0.483 1.143 -1.375
N 0.259 2.497 -0.869
C -0.789 0.144 0.529
C -0.850 -0.930 1.590
N -1.834 -1.856 1.439
O -0.066 -0.980 2.523
H 0.934 -1.997 -0.047
H -0.049 -1.572 -1.456
H 1.695 -1.245 -1.446
H 1.637 -0.026 1.471
H 1.624 1.464 0.815
H 1.449 1.126 -1.879
H -0.278 0.820 -2.095
H 0.618 3.183 -1.515
H -0.726 2.688 -0.754
H -0.886 1.107 1.031
H -1.618 0.032 -0.173
H -2.434 -1.864 0.639
H -1.871 -2.617 2.092

22
transition state, 45.2 kcal/mol above the reactant
C 0.890 -1.270 -0.831
C 0.955 0.147 -0.378
N 1.429 0.437 0.794
C 0.805 1.226 -1.414
N 0.719 2.539 -0.797
C -1.514 0.194 0.573
C -1.096 -0.839 1.388
N -1.602 -2.130 1.184
O -0.147 -0.759 2.255
H 0.754 -1.945 0.009
H 0.083 -1.413 -1.543
H 1.839 -1.509 -1.321
H 0.943 -0.174 1.611
H 1.465 1.440 0.949
H 1.700 1.191 -2.042
H -0.043 0.965 -2.050
H 0.986 3.263 -1.446
H -0.232 2.723 -0.505
H -1.267 1.205 0.861
H -2.334 0.043 -0.114
H -2.557 -2.161 0.872
H -1.436 -2.717 1.986

22
product, 28.6 kcal/mol relative to the reactant
C 0.772 -0.711 -1.279
C 1.043 0.618 -0.651
N 0.852 0.809 0.593
C 1.546 1.704 -1.577
N 1.558 3.004 -0.925
C -2.228 -0.735 0.858
C -1.473 -1.566 1.594
N -1.875 -2.831 2.017
O -0.208 -1.332 1.985
H 0.605 -1.470 -0.521
H -0.119 -0.645 -1.905
H 1.603 -1.005 -1.922
H 0.129 -0.504 1.571
H 1.094 1.773 0.827
H 2.565 1.441 -1.864
H 0.950 1.670 -2.496
H 2.229 3.621 -1.355
H 0.655 3.450 -0.987
H -1.837 0.215 0.536
H -3.235 -1.010 0.589
H -2.874 -2.928 2.091
H -1.406 -3.110 2.863

Changing bonds at start, saddle and product (Å; atoms numbered as listed): C2–C6 1.55, 2.65, 3.85; N3–H13 1.01, 1.13, 1.79; O9–H13 2.22, 1.40, 0.99